Calculated relative energies of isomers, eV (gas phase, electronic energies; best shapes found; from a machine-learned potential, ±0.02 eV)

CC1N=C(Cl)C(=O)O1  0.00
O=C1CC(O)N=C1Cl  0.51
C=C/N=C(/Cl)C(=O)O  0.84
O=C(O)C1(Cl)CC=N1  1.04
OC1=C(Cl)N=CCO1  1.29
O[C@@]12CC=N[C@]1(Cl)O2  1.53
C=C=NC(Cl)=C(O)O  1.78

---

O=C1CCOC1(F)F  0.00
C=CC(=O)C(O)(F)F  0.11
OC1=CCOC1(F)F  0.19